Loss of methylamine, calculated (electronic energies, gas phase; products apart; closed-shell steps only)

barrier, reaction energy in kJ/mol
C=C(Br)C(C)(O)CN | C=C(Br)C(C)=O.CN | 391 ± 2 | +56 ± 2
C=C(O)C(C)C(C)(C)NN | C=C(O)C(C)C(C)=N.CN | 405 ± 9 | -11 ± 3
CO/C(C)=C(/O)CN | CN.COC(C)=C=O | 411 ± 2 | +129 ± 2
NC/C=C(\N)[SiH3] | CN.N=C=C[SiH3] | 437 ± 2 | +101 ± 2